Calculated reaction energies (electronic energies, gas phase; reactants and products apart; closed-shell steps only; from a machine-learned potential, ±0.6 kcal/mol)

Reactant: CC/C(C)=N\CS
Product: CC/C(C)=[NH+]\C[S-]
Reaction energy: 18 kcal/mol

Reactant: CC/C(C)=N\CS
Product: C=N/C(C)=C/C.S
Reaction energy: 21 kcal/mol

Reactant: CC/C(C)=N\CS
Product: C.C=C(C)/N=C/S
Reaction energy: 15 kcal/mol

Reactant: C=C(F)CNN.C=CCCl
Product: CC(CCl)C/C(F)=C\NN
Reaction energy: -26 kcal/mol

Reactant: C=C(F)CNN.C=CCCl
Product: CC(F)(C/C=C\Cl)CNN
Reaction energy: -29 kcal/mol

Reactant: C=C(F)CNN.C=CCCl
Product: CC(CCl)C/C(F)=C/NN
Reaction energy: -30 kcal/mol

Reactant: C=C(F)CNN.C=CCCl
Product: NNCC(F)CC/C=C\Cl
Reaction energy: -25 kcal/mol

Reactant: C=C(F)CNN.C=CCCl
Product: C=C(F)CNNCCCCl
Reaction energy: -19 kcal/mol

Reactant: C=C(F)CNN.C=CCCl
Product: C=C(F)CNNC(C)CCl
Reaction energy: -21 kcal/mol

Reactant: C[C@@H]1C[C@@]2(O)CCN1C2
Product: CC1CC(=O)CCN1C
Reaction energy: -6 kcal/mol

Reactant: C[C@@H]1C[C@@]2(O)CCN1C2
Product: CCN1CC(=O)CC1C
Reaction energy: -5 kcal/mol

Reactant: C[C@@H]1C[C@@]2(O)CCN1C2
Product: CC(C)N1CCC(=O)C1
Reaction energy: -4 kcal/mol

Reactant: C[C@@H]1C[C@@]2(O)CCN1C2
Product: CC1CC2=CCN1C2.O
Reaction energy: 69 kcal/mol

Reactant: C[C@@H]1C[C@@]2(O)CCN1C2
Product: CC1C=C2CCN1C2.O
Reaction energy: 69 kcal/mol

Reactant: CNN[SiH2]/C=C(/F)C=N
Product: CNN[SiH]1CC(F)=CN1
Reaction energy: -31 kcal/mol

Reactant: CNN[SiH2]/C=C(/F)C=N
Product: CNN1[SiH2]C=C(F)C1N
Reaction energy: -8 kcal/mol

Reactant: CNN[SiH2]/C=C(/F)C=N
Product: CNN[SiH]1C=C(F)CN1
Reaction energy: -35 kcal/mol

Reactant: CNN[SiH2]/C=C(/F)C=N
Product: C=N.N=C/C(F)=C\[SiH2]N
Reaction energy: -7 kcal/mol

Reactant: C/C(O)=C(\C)CCO
Product: C=C(C)C(C)O.C=O
Reaction energy: 25 kcal/mol

Reactant: C/C(O)=C(\C)CCO
Product: CC(=O)C(C)CCO
Reaction energy: -8 kcal/mol

Reactant: C/C(O)=C(\C)CCO
Product: C[C@@H]1CCO[C@]1(C)O
Reaction energy: -14 kcal/mol

Reactant: C/C(O)=C(\C)CCO
Product: C=C(C)C(C)=O.CO
Reaction energy: 15 kcal/mol

Reactant: C/C(O)=C(\C)CCO
Product: C=C/C(C)=C(/C)O.O
Reaction energy: 11 kcal/mol

Reactant: CC(C)C(C#CO)CCN
Product: C=CC.NCCC=C=CO
Reaction energy: 18 kcal/mol

Reactant: CC(C)C(C#CO)CCN
Product: CC(C)C(C=C=O)CCN
Reaction energy: -28 kcal/mol

Reactant: CC(C)C(C#CO)CCN
Product: C[C@@H]1CC(O)=C[C@H]1CCN
Reaction energy: -40 kcal/mol

Reactant: CC(C)C(C#CO)CCN
Product: CC(C)[C@@H]1/C(=C/O)[C@@H]1CN
Reaction energy: -8 kcal/mol